Calculated relative energies of isomers, kJ/mol (gas phase, electronic energies; best shapes found)

isomer,energy
C/N=C(\N)C(C)C(C)=O,0
C/C=C(\N)N(C)C(C)=O,7 ± 3
C=C([O-])/[N+](C)=C(/N)CC,119 ± 3
C/C=C(\[NH-])[NH+](C)C(C)=O,208 ± 3
C/[C-]=C(\N)[NH+](C)C(C)=O,334 ± 3

isomer,energy
[C-]#[N+]C(C)Br,0
CC1=NC1Br,49 ± 1
CC1(Br)C=N1,69 ± 1

isomer,energy
NC[C@@H]1NC[C@H]2CC1=CS[SiH2]2,0
N=CC1C/C(=C/CN)CS[SiH2]1,5 ± 3
C=NC(CN)C1=CS[SiH2]CC1,24 ± 3
NC[C@@H]1N2C[C@H]3C[C@@]12CS[SiH2]3,30 ± 3

isomer,energy
C=CCC/C(CC(C)=O)=N/C,0
C=CC/C=C(/CC(C)=O)NC,6 ± 3
C=CCCC(/C=C(/C)O)=N/C,34 ± 3

isomer,energy
C/N=C/CCCl,0
CN/C=C/CCl,8 ± 2
CN/C=C\CCl,12 ± 2

isomer,energy
CCC1(C#N)CSC1(C)C,0
C=C(C)C(C#N)(CC)CS,24 ± 3
C=C(C)C1(CS)[C]NCC1,188 ± 3
C=C(C)C1(CC)[C]NSC1,202 ± 3